Isomers by computed energy, kcal/mol (gas phase, electronic energies; best shapes found; ±0.5 kcal/mol)

C[C@H]1C[C@@H](Br)C1=O  0.0
C[C@H]1C[C@H](Br)C1=O  0.7
CC(=C=O)CCBr  2.3
C=C(C)/C(O)=C/Br  2.7
CC1=C(O)C(Br)C1  9.5
CC1(Br)CC=C1O  10.7